Computed reactant, transition state and product (gas phase, electronic energies; machine-learned potential, ±0.03 eV)

CC#CC1=CNCN1N → CC#CC1=NCN=C1.N (loss of ammonia)

18
reactant, positions in Å
C -2.06 0.50 3.08
C -1.24 0.16 1.92
C -0.56 -0.12 0.96
C 0.23 -0.43 -0.18
C 1.38 -1.12 -0.25
N 1.84 -1.24 -1.57
C 0.75 -0.66 -2.38
N -0.12 0.10 -1.47
N 0.14 1.51 -1.55
H -1.45 0.97 3.85
H -2.85 1.18 2.80
H -2.51 -0.40 3.50
H 1.91 -1.58 0.56
H 2.76 -0.85 -1.73
H 1.11 -0.02 -3.17
H 0.17 -1.48 -2.79
H -0.73 1.98 -1.32
H 0.81 1.78 -0.84

18
transition state, 1.88 eV above the reactant
C -1.92 0.41 3.23
C -1.18 0.09 2.01
C -0.57 -0.21 1.00
C 0.12 -0.52 -0.19
C 1.33 -1.12 -0.40
N 1.76 -1.00 -1.71
C 0.48 -0.79 -2.37
N -0.25 0.14 -1.45
N 0.77 1.27 -1.47
H -1.27 0.85 3.98
H -2.72 1.11 3.01
H -2.37 -0.49 3.65
H 1.97 -1.53 0.37
H 1.69 0.47 -1.57
H 0.58 -0.34 -3.36
H -0.12 -1.70 -2.42
H 0.61 1.85 -2.28
H 0.65 1.80 -0.62

18
product, -1.24 eV relative to the reactant
C -1.61 0.13 3.56
C -1.04 -0.20 2.26
C -0.59 -0.46 1.17
C -0.01 -0.82 -0.08
C 1.05 -1.84 -0.25
N 1.39 -1.94 -1.48
C 0.55 -0.97 -2.17
N -0.32 -0.31 -1.22
N 0.86 2.38 -2.40
H -0.84 0.54 4.21
H -2.40 0.86 3.46
H -2.02 -0.76 4.04
H 1.50 -2.43 0.54
H 1.35 2.78 -1.61
H 1.17 -0.23 -2.68
H -0.05 -1.48 -2.93
H 0.53 3.15 -2.96
H 0.05 1.90 -2.02

Bond lengths, start to saddle to product (Å; atoms in order): N6–H14 1.01, 1.48, 4.73; N8–N9 1.44, 1.52, 3.16; N9–H14 3.54, 1.22, 1.01


CCC(S)(N=O)OC → CCC([S-])([NH+]=O)OC ([1,3] hydrogen shift)

17
reactant, positions in Å
C 0.12 2.19 -0.18
C 0.51 1.10 0.82
C 0.26 -0.30 0.29
S 0.63 -1.49 1.63
N 1.20 -0.72 -0.83
O 2.21 -0.09 -0.89
O -1.03 -0.36 -0.23
C -1.52 -1.63 -0.62
H 0.68 2.09 -1.10
H 0.34 3.16 0.25
H -0.94 2.14 -0.41
H -0.07 1.21 1.74
H 1.56 1.17 1.08
H 0.74 -2.56 0.84
H -1.65 -2.27 0.25
H -2.49 -1.44 -1.07
H -0.87 -2.11 -1.35

17
transition state, 0.98 eV above the reactant
C 0.18 2.13 -0.28
C 0.47 1.12 0.83
C 0.13 -0.30 0.46
S 0.58 -1.57 1.64
N 1.20 -0.93 -0.49
O 2.19 -0.31 -0.79
O -1.12 -0.34 -0.11
C -1.62 -1.61 -0.52
H 0.76 1.89 -1.18
H 0.47 3.12 0.05
H -0.87 2.14 -0.54
H -0.12 1.37 1.72
H 1.51 1.15 1.13
H 1.21 -2.02 0.19
H -1.73 -2.27 0.34
H -2.59 -1.41 -0.96
H -0.98 -2.07 -1.26

17
product, 0.49 eV relative to the reactant
C 0.23 2.10 -0.35
C 0.43 1.15 0.83
C 0.15 -0.30 0.50
S 0.60 -1.50 1.74
N 1.23 -0.87 -0.34
O 2.30 -0.32 -0.62
O -1.09 -0.37 -0.12
C -1.64 -1.66 -0.38
H 0.86 1.82 -1.18
H 0.49 3.11 -0.05
H -0.81 2.09 -0.68
H -0.23 1.40 1.66
H 1.45 1.21 1.21
H 1.09 -1.84 -0.64
H -1.69 -2.25 0.53
H -2.64 -1.47 -0.76
H -1.07 -2.20 -1.14

Changing bonds at start, saddle and product (Å; atoms numbered as listed): S4–H14 1.34, 1.65, 2.45; N5–H14 2.53, 1.28, 1.02


NO[C@@H]1OC[C@@H](N)CO1 → NO[C@@H]1O[CH-][C@@H]([NH3+])CO1 ([1,3] hydrogen shift)

19
reactant, positions in Å
N 2.69 0.85 -0.99
O 1.29 1.15 -0.89
C 0.59 -0.04 -1.18
O 0.77 -0.97 -0.16
C 0.19 -0.56 1.08
C -1.29 -0.25 0.89
N -2.11 -1.40 0.52
C -1.39 0.79 -0.21
O -0.72 0.31 -1.39
H 2.99 0.67 -0.03
H 3.09 1.74 -1.24
H 0.99 -0.49 -2.08
H 0.71 0.32 1.47
H 0.33 -1.39 1.76
H -1.69 0.18 1.81
H -1.76 -1.77 -0.35
H -2.01 -2.13 1.21
H -0.94 1.74 0.10
H -2.42 0.95 -0.51

19
transition state, 3.23 eV above the reactant
N 2.72 0.88 -0.95
O 1.33 1.20 -0.81
C 0.60 0.06 -1.21
O 0.76 -0.98 -0.26
C 0.27 -0.60 1.02
C -1.15 -0.09 0.90
N -2.09 -1.19 0.41
C -1.43 0.90 -0.21
O -0.71 0.41 -1.40
H 3.04 0.69 -0.00
H 3.12 1.78 -1.20
H 1.01 -0.33 -2.14
H 0.88 0.20 1.45
H 0.37 -1.49 1.65
H -1.54 0.27 1.85
H -1.59 -1.80 -0.23
H -2.58 -1.73 1.11
H -1.10 1.91 0.02
H -2.61 -0.36 -0.17

19
product, 3.14 eV relative to the reactant
N 2.77 0.78 -0.92
O 1.39 1.17 -0.81
C 0.61 0.07 -1.21
O 0.70 -0.97 -0.23
C 0.20 -0.54 1.03
C -1.20 0.02 0.85
N -2.08 -1.18 0.39
C -1.41 1.00 -0.24
O -0.67 0.48 -1.42
H 3.07 0.58 0.03
H 3.22 1.64 -1.19
H 1.01 -0.36 -2.11
H 0.82 0.25 1.46
H 0.26 -1.42 1.68
H -1.62 0.38 1.79
H -1.57 -1.58 -0.40
H -2.29 -1.90 1.07
H -1.00 1.97 0.04
H -2.90 -0.69 0.00

Bond lengths, start to saddle to product (Å; atoms in order): C8–H19 1.09, 1.72, 2.27; N7–H19 2.58, 1.14, 1.03